Calculated reaction path (electronic energies, gas phase; from a machine-learned potential, ±0.02 eV)

C=C[SiH](C)OCN → C=C[SiH](C)N.C=O (loss of formaldehyde)

Start (Å)
C -0.033 -1.244 2.649
C 0.582 -0.167 2.146
Si 0.529 0.296 0.352
C -0.110 2.029 0.172
O -0.443 -0.836 -0.354
C -0.278 -1.209 -1.699
N -0.294 -0.041 -2.553
H 0.002 -1.485 3.703
H -0.594 -1.914 2.009
H 1.126 0.471 2.837
H 1.885 0.200 -0.240
H -0.041 2.361 -0.862
H 0.468 2.714 0.796
H -1.151 2.087 0.491
H 0.684 -1.707 -1.839
H -1.076 -1.923 -1.912
H 0.152 -0.231 -3.439
H -1.238 0.271 -2.734

Saddle point (Å), 1.74 eV above the start
C -0.450 -0.946 2.389
C -0.355 0.174 1.662
Si 0.475 0.340 0.018
C 0.656 2.187 -0.246
O 0.034 -2.117 -0.233
C -0.030 -1.826 -1.469
N -0.526 -0.154 -1.433
H -0.887 -0.934 3.380
H -0.100 -1.891 1.997
H -0.731 1.095 2.101
H 1.807 -0.245 -0.174
H 1.129 2.422 -1.201
H 1.286 2.609 0.540
H -0.304 2.705 -0.206
H 0.907 -1.702 -2.046
H -0.817 -2.278 -2.092
H -0.411 0.430 -2.257
H -1.514 -0.201 -1.208

Product (Å), +0.96 eV from the start
C -0.052 -0.381 2.649
C -0.442 0.535 1.754
Si 0.212 0.553 0.016
C 0.913 2.222 -0.418
O -0.631 -2.986 -0.839
C 0.019 -2.700 -1.813
N -0.966 0.191 -1.191
H -0.432 -0.399 3.663
H 0.664 -1.150 2.386
H -1.170 1.277 2.073
H 1.266 -0.487 -0.012
H 1.318 2.229 -1.430
H 1.714 2.494 0.270
H 0.145 2.993 -0.353
H 1.016 -2.244 -1.729
H -0.356 -2.883 -2.831
H -1.427 0.961 -1.647
H -1.618 -0.558 -1.026

Changing bonds at start, saddle and product (Å; atoms numbered as listed): Si3–O5 1.65, 2.51, 3.74; C6–N7 1.45, 1.74, 3.12; Si3–N7 3.04, 1.83, 1.72


CN(C)C1(N)SSC1=O → C[NH+](C)C(=N)C([O-])=S=S

Start (Å)
C -0.055 1.833 0.074
N -0.268 0.446 0.472
C -1.687 0.124 0.495
C 0.527 -0.475 -0.241
N 1.915 -0.176 -0.066
S 0.180 -0.639 -2.126
S -0.371 -2.565 -1.518
C 0.138 -1.948 0.069
O 0.223 -2.522 1.112
H -0.555 2.477 0.793
H -0.475 2.026 -0.922
H 1.005 2.060 0.062
H -2.192 0.861 1.114
H -1.847 -0.856 0.937
H -2.124 0.146 -0.510
H 2.151 -0.255 0.917
H 2.490 -0.803 -0.610

Saddle point (Å), 2.14 eV above the start
C -0.480 1.696 -0.445
N -0.043 0.544 0.346
C -1.109 0.036 1.223
C 0.764 -0.545 -0.381
N 1.896 -0.347 0.336
S 0.742 -0.342 -2.335
S -0.500 -2.001 -2.167
C 0.016 -1.920 -0.459
O -0.148 -2.715 0.413
H -0.858 2.445 0.247
H -1.259 1.413 -1.150
H 0.367 2.099 -0.991
H -1.446 0.857 1.851
H -0.711 -0.763 1.840
H -1.948 -0.337 0.635
H 1.094 0.585 0.878
H 2.678 -0.972 0.210

Product (Å), +0.59 eV from the start
C -1.459 0.727 0.070
N -0.009 0.435 0.187
C 0.585 1.016 1.405
C 0.251 -0.992 0.030
N 0.673 -1.647 1.017
S 1.245 1.053 -2.358
S 0.220 -0.677 -2.794
C -0.041 -1.591 -1.340
O -0.469 -2.732 -1.362
H -1.580 1.806 0.051
H -1.984 0.296 0.918
H -1.827 0.308 -0.863
H 0.376 2.082 1.393
H 1.656 0.843 1.383
H 0.160 0.547 2.285
H 0.487 0.887 -0.713
H 0.770 -2.625 0.745

Bond lengths, start to saddle to product (Å; atoms in order): C4–S6 1.92, 1.96, 3.30; N5–H16 1.01, 1.34, 3.07; N2–H16 2.56, 1.26, 1.12